Loss of propene, calculated reaction energy and barrier (gas phase, electronic energies; products apart; closed-shell steps only; ±0.03 eV)

(reaction energy, barrier; eV)
[BH3-]O/C(OCC=C)=[O+]\C | BOC(=O)OC.C=CC | -1.49 | 1.22
C=C=C=C(N)NC(C)C | C=C=CC(=N)N.C=CC | 0.22 | 2.27
C=C=CC([SiH3])C(C)C | C=C/C=C\[SiH3].C=CC | 0.42 | 2.37
CCCSC(=O)/C=C/N | C=CC.N/C=C/C(O)=S | 1.13 | 2.42
C=C(C)C(Br)C(C)C | C=CC.CC(C)=CBr | 1.14 | 2.69
COCNC(=O)NC(C)C | C=CC.COCNC(=N)O | 1.60 | 2.80
C=CCC(C)(N)OO | C=C(N)OO.C=CC | 1.19 | 2.87
C=CNC(=O)NC(C)C | C=CC.C=CNC(=N)O | 1.57 | 2.87
CCCOC([SiH3])CC | C=CC.CCC(O)[SiH3] | 0.69 | 3.12
CCCOC(N)OCS | C=CC.NC(O)OCS | 0.63 | 3.20
C=CNC(=O)NC(C)C | C=CC.C=CNC(N)=O | 0.92 | 3.64
CC(C)[C@H](C)[C@H](O)[C@H](C)N | C=CC.CC[C@H](O)[C@H](C)N | 0.87 | 4.96